Calculated reaction path (gas phase, no zero-point energy; machine-learned potential, ±1.4 kcal/mol)

C[C@H]1S[C@]2(C)CO[C@H]1C2 → CC1=CO[C@H]([C@@H](C)S)C1

21
reactant, positions in Å
C -1.72 1.79 1.17
C -0.44 0.99 1.24
S -0.75 -0.83 1.19
C 0.28 -1.01 -0.32
C 0.02 -2.32 -1.03
C 1.73 -0.76 0.08
O 1.78 0.65 0.35
C 0.50 1.19 0.04
C -0.01 0.29 -1.07
H -1.50 2.86 1.21
H -2.38 1.55 2.00
H -2.26 1.59 0.25
H 0.11 1.22 2.15
H 0.63 -2.38 -1.92
H 0.26 -3.17 -0.38
H -1.03 -2.40 -1.31
H 2.02 -1.31 0.97
H 2.41 -0.99 -0.75
H 0.62 2.25 -0.20
H 0.60 0.38 -1.97
H -1.06 0.42 -1.31

21
transition state, 67 kcal/mol above the reactant
C -1.67 1.63 1.35
C -0.33 0.91 1.42
S -0.61 -0.84 1.83
C 0.55 -0.94 -0.88
C 0.15 -2.21 -1.52
C 1.65 -0.77 0.02
O 1.81 0.61 0.28
C 0.48 1.14 0.15
C -0.08 0.39 -1.07
H -1.53 2.69 1.09
H -2.17 1.57 2.31
H -2.33 1.18 0.60
H 0.26 1.33 2.24
H 0.56 -2.25 -2.54
H 0.53 -3.06 -0.97
H -0.93 -2.28 -1.60
H 1.17 -1.23 1.00
H 2.60 -1.27 -0.17
H 0.59 2.21 -0.03
H 0.30 0.84 -1.99
H -1.17 0.36 -1.13

21
product, +11 kcal/mol relative to the reactant
C -1.65 1.92 1.24
C -0.45 1.05 1.57
S -1.05 -0.52 2.27
C 0.78 -1.02 -1.10
C 0.64 -2.03 -2.19
C 1.74 -0.93 -0.18
O 1.59 0.08 0.73
C 0.42 0.83 0.34
C -0.23 0.06 -0.82
H -1.33 2.88 0.86
H -2.25 2.09 2.14
H -2.29 1.44 0.50
H 0.17 1.54 2.32
H 0.60 -1.55 -3.16
H 1.48 -2.73 -2.19
H -0.28 -2.60 -2.07
H 0.16 -1.08 2.39
H 2.61 -1.55 -0.04
H 0.77 1.81 -0.00
H -0.41 0.70 -1.69
H -1.19 -0.38 -0.52

Changing bonds at start, saddle and product (Å; atoms numbered as listed): S3-C4 1.84, 2.95, 3.87; C6-H17 1.09, 1.18, 3.02; S3-H17 2.82, 2.00, 1.34